Isomers by computed energy, eV (gas phase, no zero-point energy; best shapes found; from a machine-learned potential, ±0.03 eV)

CC(=O)NC(C)(C=S)CO  0.00
CC1=N[C@](C)(CO)[C@@H](S)O1  0.10
C[C@]12N[C@](C)(CO1)[C@@H](S)O2  0.29
C/C(O)=N/C(C)(C=S)CO  0.75
C=C1N[C@](C)(CO)[C@@H](S)O1  0.78
C=C(CO)C(S)OC(C)=N  0.92

---

CS(=O)(=O)N1C=CC=CC1  0.00
CS(=O)(=O)C1C=CC=NC1  0.03
C=S1(=O)OC2CC=CN1C2  2.03